Lowest calculated barriers found (gas phase, no zero-point energy; reactants and products apart; closed-shell steps only; from a machine-learned potential)

# C=CCC#N.CP(C)C
- CC(CC#N)CP(C)C: barrier 89.2 ± 0.7 kcal/mol, energy change -25.1 ± 0.6 kcal/mol  (addition)
- CP(C)CCCCC#N: barrier 90.2 ± 0.7 kcal/mol, energy change -23.7 ± 0.6 kcal/mol  (addition)
- C=CCC(=N)CP(C)C: barrier 91.8 ± 0.7 kcal/mol, energy change -7.2 ± 0.6 kcal/mol  (addition)
- C=CC/C(C)=N/P(C)C: barrier 91.9 ± 0.7 kcal/mol, energy change -9.8 ± 0.6 kcal/mol

# CC(=O)CC#N.CP(C)C
- C/C(=C/C#N)O[PH](C)(C)C: barrier 19.5 ± 0.7 kcal/mol, energy change 6.0 ± 0.7 kcal/mol  (addition)

# C#N.CP(C)C
- C.CP(C)C#N: barrier 79.9 ± 0.5 kcal/mol, energy change -9.9 ± 0.4 kcal/mol
- C/C=N\P(C)C: barrier 83.2 ± 2.0 kcal/mol, energy change -11.1 ± 0.4 kcal/mol
- CP(C)C.[C-]#[NH+]: barrier 87.8 ± 2.0 kcal/mol, energy change 15.2 ± 0.4 kcal/mol
- CP(C)CC=N: barrier 92.0 ± 0.5 kcal/mol, energy change -8.5 ± 0.4 kcal/mol  (addition)

# C#CC#N.CP(C)C
- C#CC(=N)CP(C)C: barrier 77.4 ± 2.1 kcal/mol, energy change -9.2 ± 0.6 kcal/mol  (addition)
- CP(C)CC=C=C=N: barrier 88.3 ± 0.6 kcal/mol, energy change -1.9 ± 0.6 kcal/mol  (addition)

# CP(C)C.N#CC(F)(F)F
- C/N=C(\P(C)C)C(F)(F)F: barrier 64.2 ± 0.7 kcal/mol, energy change -8.7 ± 0.7 kcal/mol
- CP(C)CC(=N)C(F)(F)F: barrier 87.4 ± 0.7 kcal/mol, energy change -19.0 ± 0.7 kcal/mol  (addition)

# C=CO.CCC#N
- CCC(=N)CC=O: barrier 23.5 ± 0.5 kcal/mol, energy change -13.0 ± 0.5 kcal/mol  (addition)
- CC/C=N/CC=O: barrier 46.3 ± 0.5 kcal/mol, energy change -5.1 ± 0.5 kcal/mol  (addition)
- C=COC(=N)CC: barrier 51.5 ± 0.5 kcal/mol, energy change -7.1 ± 0.5 kcal/mol  (addition)
- CC=C=NCCO: barrier 53.2 ± 0.5 kcal/mol, energy change 10.6 ± 0.5 kcal/mol  (addition)

# C=CO.N#CC1CC1
- N=C(CC=O)C1CC1: barrier 23.5 ± 0.6 kcal/mol, energy change -14.4 ± 0.6 kcal/mol  (addition)
- O=CC/N=C/C1CC1: barrier 45.4 ± 0.6 kcal/mol, energy change -7.3 ± 0.6 kcal/mol  (addition)
- CC(O)N=C=C1CC1: barrier 47.6 ± 0.6 kcal/mol, energy change 14.2 ± 0.6 kcal/mol  (addition)
- C=COC(=N)C1CC1: barrier 51.9 ± 0.6 kcal/mol, energy change -7.7 ± 0.6 kcal/mol  (addition)
- OCCN=C=C1CC1: barrier 59.3 ± 0.6 kcal/mol, energy change 20.1 ± 0.6 kcal/mol  (addition)

# C=CO.N#CN
- N=C(N)CC=O: barrier 19.4 ± 0.4 kcal/mol, energy change -26.8 ± 0.4 kcal/mol  (addition)
- CC(O)N=C=N: barrier 26.6 ± 0.4 kcal/mol, energy change -17.6 ± 0.4 kcal/mol  (addition)
- N=C=NCCO: barrier 42.4 ± 0.4 kcal/mol, energy change -11.2 ± 0.4 kcal/mol  (addition)
- C=COC(=N)N: barrier 46.5 ± 0.4 kcal/mol, energy change -17.8 ± 0.4 kcal/mol  (addition)

# C=CO.CSC#N
- CSC(=N)CC=O: barrier 19.4 ± 0.5 kcal/mol, energy change -20.7 ± 0.5 kcal/mol  (addition)
- CS/C=N/CC=O: barrier 40.1 ± 0.5 kcal/mol, energy change -9.9 ± 0.5 kcal/mol  (addition)
- CC1=NCC(O)S1: barrier 64.0 ± 0.5 kcal/mol, energy change -33.1 ± 0.5 kcal/mol

# C=CO.COC#N
- COC(=N)CC=O: barrier 15.8 ± 0.5 kcal/mol, energy change -35.2 ± 0.5 kcal/mol  (addition)
- C=COC(=N)OC: barrier 43.4 ± 0.5 kcal/mol, energy change -23.5 ± 0.5 kcal/mol  (addition)
- COCC(O)C#N: barrier 50.6 ± 0.5 kcal/mol, energy change -27.0 ± 0.5 kcal/mol
- CCC(O)N=C=O: barrier 57.1 ± 0.5 kcal/mol, energy change -54.4 ± 0.5 kcal/mol
- CCC=O.N=C=O: barrier 57.1 ± 0.5 kcal/mol, energy change -43.7 ± 0.5 kcal/mol

# C=CO.COc1ccc(C#N)cc1
- COc1ccc(C(=N)CC=O)cc1: barrier 24.4 ± 0.9 kcal/mol, energy change -13.7 ± 0.9 kcal/mol  (addition)
- COC1=C[C@@H]2C[C@@H](O)N=C=C2C=C1: barrier 56.3 ± 0.9 kcal/mol, energy change 44.1 ± 0.9 kcal/mol  ([4+2] cycloaddition)
- C=COC1CC(OC)=CC=C1C#N: barrier 63.3 ± 0.9 kcal/mol, energy change 15.5 ± 0.9 kcal/mol  (addition)

# C=CO.N#C[SiH3]
- N=C([SiH3])CC=O: barrier 25.8 ± 0.4 kcal/mol, energy change -4.9 ± 0.4 kcal/mol  (addition)
- C#N.C=CO[SiH3]: barrier 34.4 ± 0.4 kcal/mol, energy change -10.9 ± 0.4 kcal/mol
- CC(O)N=C=[SiH2]: barrier 41.0 ± 0.4 kcal/mol, energy change 20.9 ± 0.4 kcal/mol  (addition)
- O=CC/N=C/[SiH3]: barrier 43.3 ± 0.4 kcal/mol, energy change 4.1 ± 0.4 kcal/mol  (addition)
- C=CO[SiH3].[C-]#[NH+]: barrier 53.6 ± 0.4 kcal/mol, energy change 4.3 ± 0.4 kcal/mol
- OCCN=C=[SiH2]: barrier 54.0 ± 0.4 kcal/mol, energy change 23.7 ± 0.4 kcal/mol  (addition)